Isomers, calculated energies in kJ/mol (gas phase, electronic energies; best shapes found; ±2 kJ/mol)

isomer,energy
C[C@@H]1C[C@@H](S)OCO1,0
C[C@@H]1C[C@H](S)OCO1,3
C[C@@H]1OCO[C@H]1CS,18
CC(CC=S)OCO,55
CC(/C=C/S)OCO,59

isomer,energy
CC(=N)/C(C)=N\C=O,0
CC1=NCON=C1C,115
CC1=C(C)NOC=N1,149